Partners for FCC1=CC1: lowest calculated barriers found (gas phase, electronic energies; relative to separate molecules; machine-learned potential, ±0.5 kcal/mol)

hydrazine: N[NH2+]C1(CF)[CH-]C1, barrier 22.1 kcal/mol, ΔE 17.4 kcal/mol
methylborane: CB/C=C(\C)CF, barrier 14.5 kcal/mol, ΔE -71.7 kcal/mol
1-methoxybutadiene: CO/C=C/[C@H](C)[C@H]1C/C1=C\F, barrier 38.5 kcal/mol, ΔE -36.8 kcal/mol
hydrogen fluoride: FCC1(F)CC1, barrier 41.0 kcal/mol, ΔE -37.9 kcal/mol